Computed reactant, transition state and product (gas phase, electronic energies; from a machine-learned potential, ±0.7 kcal/mol)

C/C(N)=C(\O)C(C)(Cl)C=O → CC(=N)/C(O)=C(/C)C=O.Cl (loss of hydrogen chloride)

Start (Å)
C -1.705 -0.962 1.710
C -0.989 -0.038 0.777
N -1.632 1.178 0.578
C 0.227 -0.333 0.282
O 0.890 -1.484 0.706
C 0.954 0.469 -0.747
C 2.228 -0.201 -1.239
Cl 1.436 2.121 -0.095
C 0.139 0.803 -1.999
O -0.875 0.249 -2.328
H -1.375 -1.988 1.577
H -2.779 -0.910 1.526
H -1.543 -0.665 2.747
H -1.187 1.827 -0.046
H -2.619 1.095 0.395
H 1.171 -1.358 1.614
H 2.933 -0.317 -0.421
H 2.685 0.405 -2.019
H 1.986 -1.187 -1.632
H 0.604 1.590 -2.619

Saddle point (Å), 8.1 kcal/mol above the start
C -1.770 -1.090 1.591
C -1.053 -0.151 0.679
N -1.588 1.030 0.447
C 0.217 -0.472 0.176
O 0.903 -1.496 0.820
C 0.860 0.207 -0.851
C 2.285 -0.142 -1.151
Cl 1.081 2.501 -0.218
C 0.126 0.794 -2.031
O -1.033 0.584 -2.295
H -1.608 -2.118 1.283
H -2.835 -0.870 1.603
H -1.391 -0.980 2.608
H -1.016 1.766 0.032
H -2.515 1.241 0.766
H 1.202 -1.186 1.680
H 2.888 -0.110 -0.249
H 2.693 0.556 -1.877
H 2.330 -1.155 -1.554
H 0.777 1.385 -2.690

Product (Å), -3.6 kcal/mol from the start
C -1.852 -0.893 0.899
C -0.954 0.280 0.659
N -1.206 1.479 1.014
C 0.433 0.018 0.156
O 1.422 0.303 1.032
C 0.768 -0.513 -1.038
C 2.208 -0.777 -1.368
Cl 0.898 3.663 1.528
C -0.262 -0.769 -2.044
O -1.436 -0.468 -1.949
H -1.892 -1.544 0.032
H -2.859 -0.556 1.141
H -1.455 -1.464 1.740
H -0.074 2.829 1.194
H -2.140 1.564 1.411
H 1.106 0.946 1.678
H 2.644 -1.493 -0.673
H 2.796 0.139 -1.307
H 2.305 -1.179 -2.377
H 0.104 -1.269 -2.959

Bond lengths, start to saddle to product (Å; atoms in order): N3–H14 1.01, 1.02, 1.77; C6–Cl8 1.84, 2.39, 4.90; Cl8–H14 2.64, 2.24, 1.32


C[BH2-][NH+]=C=NCS(C)=O → C=N/C=[NH+]\[BH2-]C.C=S=O

Start (Å)
C -1.068 1.624 -1.163
N 0.093 1.046 -0.548
C 0.056 0.035 0.119
N 0.171 -0.877 0.952
S -1.718 0.412 -2.384
C -0.358 0.536 -3.548
O -1.574 -0.900 -1.706
H -1.871 1.787 -0.447
H -0.816 2.549 -1.674
H 0.171 -1.825 0.596
H 0.577 0.323 -3.034
H -0.352 1.532 -3.987
H -0.545 -0.209 -4.317
C 1.640 -1.033 3.129
B 0.203 -0.558 2.602
H 2.467 -0.483 2.674
H 1.827 -2.099 2.975
H 1.701 -0.862 4.207
H 0.009 0.637 2.635
H -0.735 -1.199 3.012

Saddle point (Å), 46.1 kcal/mol above the start
C -1.853 1.486 -0.628
N -0.587 1.364 -0.295
C 0.064 0.253 -0.295
N 0.737 -0.448 0.518
S -2.113 0.535 -2.767
C -0.569 -0.148 -2.826
O -3.118 -0.496 -2.467
H -2.578 0.724 -0.347
H -2.218 2.491 -0.791
H 1.258 -1.215 0.114
H -0.068 -0.133 -1.568
H 0.161 0.488 -3.317
H -0.558 -1.204 -3.073
C 2.257 -0.662 2.611
B 0.779 -0.240 2.142
H 3.044 -0.027 2.192
H 2.505 -1.700 2.360
H 2.335 -0.587 3.697
H 0.495 0.929 2.280
H -0.094 -0.975 2.553

Product (Å), 8.9 kcal/mol from the start
C -1.583 1.580 0.519
N -0.648 1.152 -0.233
C -0.237 -0.157 -0.093
N 0.046 -0.698 1.035
S -0.448 0.406 -4.129
C 0.452 0.347 -5.457
O -0.243 -0.724 -3.212
H -2.132 0.936 1.202
H -1.852 2.627 0.460
H 0.411 -1.638 0.938
H -0.090 -0.695 -1.022
H 0.315 1.166 -6.148
H 1.151 -0.453 -5.657
C 1.244 -0.794 3.312
B -0.037 -0.182 2.551
H 2.193 -0.416 2.921
H 1.286 -1.889 3.264
H 1.215 -0.538 4.372
H -0.071 1.030 2.514
H -1.096 -0.623 2.957

Changing bonds at start, saddle and product (Å; atoms numbered as listed): C1–S5 1.84, 2.36, 4.93; C6–H11 1.09, 1.35, 4.59; C3–H11 3.21, 1.34, 1.08